Easiest reactions found, calculated (gas phase, no zero-point energy; reactants and products apart; closed-shell steps only)

C#CNN(C)O.SSC/N=C\Br
1. CN(O)N/C(Br)=C/C=N\CSS; barrier 25.3 ± 0.9 kcal/mol, reaction energy -44.5 ± 0.8 kcal/mol
2. CN(O)N=C=CC(Br)NCSS; barrier 28.4 ± 0.8 kcal/mol, reaction energy -34.5 ± 0.8 kcal/mol  (addition)
3. C=C(NN(C)O)C(Br)/N=C/SS; barrier 33.7 ± 0.8 kcal/mol, reaction energy -46.5 ± 0.8 kcal/mol  (addition)

CC(CO)OC(=O)CC1CC1
1. C/C=C\O.O=C(O)CC1CC1; barrier 54.0 ± 0.5 kcal/mol, reaction energy 14.2 ± 0.4 kcal/mol
2. C=CCO.O=C(O)CC1CC1; barrier 54.5 ± 0.5 kcal/mol, reaction energy 19.9 ± 0.4 kcal/mol
3. C/C=C/CC(=O)OC(C)CO; barrier 71.7 ± 2.0 kcal/mol, reaction energy -7.5 ± 0.5 kcal/mol
4. C=CCCC(=O)OC(C)CO; barrier 73.4 ± 2.0 kcal/mol, reaction energy -6.3 ± 0.4 kcal/mol
5. C=C(C)CC(=O)OC(C)CO; barrier 73.9 ± 2.1 kcal/mol, reaction energy -9.2 ± 0.4 kcal/mol
6. CC(CO)O/C(O)=C/C1CC1; barrier 78.2 ± 0.4 kcal/mol, reaction energy 25.4 ± 0.4 kcal/mol  ([1,3] hydrogen shift)
7. C=O.CCOC(=O)CC1CC1; barrier 99.0 ± 0.5 kcal/mol, reaction energy 22.0 ± 0.4 kcal/mol  (loss of formaldehyde)

C#CC1=C(C)NC1
1. C#CC(=C)C(C)=N; barrier 31.0 ± 0.5 kcal/mol, reaction energy -16.1 ± 0.5 kcal/mol  (ring opening)
2. C#C[C@]12CN[C@H]1C2; barrier 75.7 ± 2.1 kcal/mol, reaction energy 15.1 ± 0.5 kcal/mol
3. C#C[C-]1C[NH2+]C1=C; barrier 78.5 ± 0.5 kcal/mol, reaction energy 44.7 ± 0.5 kcal/mol  ([1,3] hydrogen shift)
4. C=C=C1CN=C1C; barrier 83.8 ± 0.5 kcal/mol, reaction energy -5.7 ± 0.5 kcal/mol  ([1,5] hydrogen shift)

NC(Cl)C1=CCC1=O
1. C=CC(=C=O)C(N)Cl; barrier 33.7 ± 0.6 kcal/mol, reaction energy -0.1 ± 0.6 kcal/mol  (ring opening)
2. N/C(Cl)=C1\[C@H]2C[C@@]12O; barrier 71.5 ± 0.6 kcal/mol, reaction energy 45.8 ± 0.6 kcal/mol
3. O[C@]12CC=C1[C@H](Cl)N2; barrier 74.0 ± 0.6 kcal/mol, reaction energy 51.8 ± 0.6 kcal/mol
4. N.O=C1C=C/C1=C\Cl; barrier 78.5 ± 0.6 kcal/mol, reaction energy 20.8 ± 0.6 kcal/mol  (loss of ammonia)
5. NC(Cl)C1=CC=C1O; barrier 98.8 ± 0.6 kcal/mol, reaction energy 48.0 ± 0.6 kcal/mol  ([1,3] hydrogen shift)

C#CCCC(=O)OC(C)CN
1. C#CCCC(=O)O.C=CCN; barrier 55.7 ± 0.8 kcal/mol, reaction energy 19.9 ± 0.8 kcal/mol
2. C=C=COC(=C)OC(C)CN; barrier 65.4 ± 0.8 kcal/mol, reaction energy 40.9 ± 0.8 kcal/mol  ([3,3] sigmatropic shift)
3. C#CCCC(=O)OCC.C=N; barrier 85.2 ± 2.1 kcal/mol, reaction energy 24.9 ± 0.8 kcal/mol
4. C#CCC.CC1CNC(=O)O1; barrier 87.6 ± 0.8 kcal/mol, reaction energy 0.6 ± 0.8 kcal/mol
5. C[C@H](CN)O[C@]1(O)C=C=CC1; barrier 87.8 ± 0.8 kcal/mol, reaction energy 61.0 ± 0.8 kcal/mol
6. C[C@H](CN)O[C@@]12CCC1=CO2; barrier 93.3 ± 0.8 kcal/mol, reaction energy 56.0 ± 0.8 kcal/mol

C=CC1(Cl)CC1.CC(=N)CCO
1. C/C(=C/CO)NCCC1(Cl)CC1; barrier 46.1 ± 0.8 kcal/mol, reaction energy -11.2 ± 0.8 kcal/mol  (addition)
2. C=C(CCO)NCCC1(Cl)CC1; barrier 47.1 ± 0.8 kcal/mol, reaction energy -10.2 ± 0.8 kcal/mol  (addition)

C/C=C(\C)SC(O)CC
1. CCC(C)=S.CCC=O; barrier 32.3 ± 0.6 kcal/mol, reaction energy 10.2 ± 0.6 kcal/mol
2. C/C=C/O.CCC(C)=S; barrier 44.6 ± 0.6 kcal/mol, reaction energy 18.9 ± 0.6 kcal/mol
3. C/C=C\O.CCC(C)=S; barrier 46.2 ± 0.7 kcal/mol, reaction energy 18.7 ± 0.6 kcal/mol
4. C/C=C(\C)S.CCC=O; barrier 48.7 ± 0.6 kcal/mol, reaction energy 13.9 ± 0.6 kcal/mol
5. CC[C@H]1O[C@H](C)[C@@H](C)S1; barrier 63.5 ± 0.6 kcal/mol, reaction energy -12.0 ± 0.6 kcal/mol
6. C=C=CC.CCC(O)S; barrier 89.1 ± 0.6 kcal/mol, reaction energy 36.6 ± 0.6 kcal/mol

CO[C-]1[S+]2OC12N.NC1=CNOC1
1. CO[C@]1([C@@H]2NOC[C@H]2N)SOC1=N; barrier 32.3 ± 0.9 kcal/mol, reaction energy -38.4 ± 1.0 kcal/mol

C/C=N/C(=N/C)C(C)C
1. CC(C)C1=NC(C)N1C; barrier 33.4 ± 0.6 kcal/mol, reaction energy 6.9 ± 0.6 kcal/mol  (ring closure (ring of 4))
2. C=CN/C(=N/C)C(C)C; barrier 68.4 ± 0.6 kcal/mol, reaction energy 0.9 ± 0.6 kcal/mol  ([1,3] hydrogen shift)
3. C.C=NC(=C/C)/N=C/C; barrier 79.8 ± 0.6 kcal/mol, reaction energy 22.3 ± 0.6 kcal/mol  (loss of methane)

CC(C)OC(=O)C[SiH3]
1. C=CC.O=C(O)C[SiH3]; barrier 51.3 ± 0.6 kcal/mol, reaction energy 19.2 ± 0.6 kcal/mol  (loss of propene)
2. CC(C)O[SiH2]CC=O; barrier 69.3 ± 0.6 kcal/mol, reaction energy -13.5 ± 0.6 kcal/mol
3. CC(C)O.O=C=C[SiH3]; barrier 73.1 ± 0.6 kcal/mol, reaction energy 33.3 ± 0.6 kcal/mol
4. CC(C)=O.O[C]C[SiH3]; barrier 105.8 ± 0.6 kcal/mol, reaction energy 75.1 ± 0.6 kcal/mol  (loss of acetone)

CC#CCC(C)OC(C)=O
1. C=CCC#CC.CC(=O)O; barrier 52.6 ± 0.4 kcal/mol, reaction energy 19.2 ± 0.4 kcal/mol  (loss of acetic acid)
2. CC1=C=C[C@H](C)O[C@@H](C)O1; barrier 75.3 ± 0.5 kcal/mol, reaction energy 32.5 ± 0.4 kcal/mol
3. C=C=O.CC#CCC(C)O; barrier 76.6 ± 0.4 kcal/mol, reaction energy 40.7 ± 0.4 kcal/mol  (loss of ketene)

CC(C)OC(=O)Cc1ccncc1
1. C=CC.O=C(O)Cc1ccncc1; barrier 51.2 ± 0.9 kcal/mol, reaction energy 19.9 ± 0.9 kcal/mol  (loss of propene)
2. CC(C)O.O=C=Cc1ccncc1; barrier 75.0 ± 0.9 kcal/mol, reaction energy 38.0 ± 0.9 kcal/mol
3. CC(C)OC(=O)/C=C1/C=CN=CC1; barrier 94.1 ± 0.9 kcal/mol, reaction energy 25.2 ± 0.9 kcal/mol  (hydrogen shift)
4. CC(C)=O.O[C]Cc1ccncc1; barrier 106.2 ± 0.9 kcal/mol, reaction energy 79.4 ± 0.9 kcal/mol  (loss of acetone)
5. CC(C)OC(=O)CC1=C=CN=CC1; barrier 113.0 ± 0.9 kcal/mol, reaction energy 74.7 ± 0.9 kcal/mol